Computed reactions, easiest found (electronic energies, gas phase; products apart; closed-shell steps only)

product, barrier, reaction energy (kJ/mol)

**C/C=C/C/C=C(\C)C(C)ON**
C/C=C/CC/C(C)=C/C.N=O	202 ± 3	111 ± 9


**CC(O)(Br)N=O**
Br.CC(=O)N=O	165 ± 2	66 ± 9  (loss of hydrogen bromide)
CN(O)C(=O)Br	184 ± 2	-70 ± 2
Br.C=C(O)N=O	189 ± 9	72 ± 2  (loss of hydrogen bromide)
O=NC(O)CBr	296 ± 9	24 ± 2
C.O=NC(=O)Br	388 ± 2	75 ± 2  (loss of methane)


**C#C[C@]1(Cl)C[C@@H]1Cl**
C#C/C(Cl)=C\CCl	197 ± 9	-50 ± 2
C#CC(=C)C(Cl)Cl	225 ± 9	-41 ± 2
ClC=C=C1CC1Cl	278 ± 2	30 ± 2  ([1,3] shift of a group)
Cl/C=C1\[C@@H]2C[C@]12Cl	339 ± 9	40 ± 2
C#CC1(Cl)C=C1.Cl	340 ± 2	152 ± 2  (loss of hydrogen chloride)